Lowest calculated barriers found (gas phase, electronic energies; machine-learned potential)

reaction, barrier, reaction energy (eV)
C=C(OCC)/C(C=C=O)=C/S -> C=C(OCC)/C(C=S)=C/C=O | 1.08 ± 0.03 | +0.14 ± 0.03
C=C(OCC)/C(C=C=O)=C/S -> CCOC1=C(C=C=O)C(S)C1 | 1.70 ± 0.03 | +0.29 ± 0.03
C=C(OCC)/C(C=C=O)=C/S -> CCO/C(C)=C(/C#C[O-])C=[SH+] | 2.31 ± 0.03 | +1.70 ± 0.09
C=C(OCC)/C(C=C=O)=C/S -> CCO/C(C)=C(/C=S)C=C=O | 2.56 ± 0.03 | -0.25 ± 0.03